Lowest calculated barriers found (electronic energies, gas phase; relative to separate molecules; products apart, ions in contact; closed-shell steps only; machine-learned potential)

product, reaction energy, barrier (kJ/mol)

Start: C[C@H]1C[C@](N)(O)[C@](N)(O)[C@H]1O
C[C@H]1C[C@](N)(O)[C@]([NH3+])([O-])[C@H]1O	69 ± 3	135 ± 3
C[C@H]1C[C@]([NH3+])([O-])[C@](N)(O)[C@H]1O	81 ± 3	147 ± 3
C[C@H]1CC(=O)[C@](N)(O)[C@H]1O.N	27 ± 3	198 ± 3
C[C@H]1C[C@](N)(O)C(=N)[C@H]1O.O	62 ± 3	247 ± 3
C[C@H]1CC(=N)[C@](N)(O)[C@H]1O.O	39 ± 3	247 ± 3
C[C@H]1[CH-][C@]([NH3+])(O)[C@](N)(O)[C@H]1O	246 ± 3	287 ± 3
CC(C)[C@H](O)[C@@](N)(O)C(N)=O	-42 ± 3	306 ± 3
C[C@H](C=O)C[C@](N)(O)[C@H](N)O	41 ± 3	402 ± 3

* * *

Start: CCC[Si](C)(C)CCF
C=C.CCC[Si](C)(C)F	-90 ± 3	164 ± 3
C=C[Si](C)(C)CCC.F	62 ± 3	251 ± 3
C.CCC/[Si](C)=C\CF	209 ± 3	374 ± 3
CCC.C[Si](C)=CCF	208 ± 3	387 ± 3
CCC=[Si](C)C.CCF	213 ± 3	393 ± 3
C=[Si](C)CCF.CCC	219 ± 3	395 ± 3

* * *

Start: CC(=O)/C=N/N.ON1CC12CO2
C[C@](O)(/C=N/N)ON1C[C@]12CO2	-39 ± 4	162 ± 4

* * *

Start: CC(O)C(N)=O.O=Nn1s[nH]os1
CC(O)C(=N)ON(O)n1s[nH]os1	156 ± 4	181 ± 4

* * *

Start: C[C@]1([SiH3])C[C@@]1(N)F
CC1([SiH3])CC1=N.F	100 ± 2	222 ± 2

* * *

Start: COC(N)C=N
C=O.N/C=C/N	71 ± 2	205 ± 2
CO.N=CC=N	70 ± 2	227 ± 2
CO.N=C=CN	130 ± 2	294 ± 2

* * *

Start: CN1N=C(N)S1.N=NC1=NS1
CN1[N-][C@](N)([C@]2(N=N)N=[S+]2)S1	58 ± 9	95 ± 4
CN1N=C([NH-])S1.[NH2+]=NC1=NS1	57 ± 3	125 ± 3

* * *

Start: CC(N)CNO.N=C1NC(P)O1
C/C(N)=C/NO.N=CNC(O)P	-17 ± 4	266 ± 4

* * *

Start: FCP1OC1(F)P
O=C(P)P(F)CF	-114 ± 2	200 ± 3
F.FCP1OC1=P	51 ± 2	209 ± 2
OC(F)(P)/P=C/F	31 ± 2	258 ± 2

* * *

Start: C=C1CSC/C(=C\Cl)O1
C=C(C)O/C(C=S)=C/Cl	52 ± 3	233 ± 3
C=C(C=S)OC(=C)CCl	56 ± 3	235 ± 3
C#CCSCC(=O)CCl	59 ± 3	288 ± 3
Cl/C=C1\CSCC12CO2	17 ± 3	297 ± 9

* * *

Start: CC=C=CC(C)SC(C)=N
C/C=C/C(=C\C)NC(C)=S	-85 ± 3	124 ± 3
C=CC=C=CC.CC(N)=S	54 ± 3	201 ± 3
C=C1N[C@H](/C=C\C)[C@@H](C)S1	-73 ± 3	211 ± 3
CC(N)=S.CC=C=C=CC	88 ± 3	213 ± 3
C/C=C/[C@H]1CC(=N)S[C@@H]1C	-133 ± 3	248 ± 9
C#CCC.C=CSC(C)=N	118 ± 3	259 ± 3
C.CC=C=CC(C)SC#N	40 ± 3	436 ± 3

* * *

Start: CN[C@]1(O)O[C@@H](C)C[C@H]1Br
CNC(=O)[C@H](Br)C[C@H](C)O	-39 ± 3	129 ± 3
Br.CN[C@H]1C[C@H](C)OC1=O	16 ± 3	147 ± 3
CN.C[C@H]1C[C@@H](Br)C(=O)O1	22 ± 3	162 ± 3
C/N=C1\O[C@@H](C)C[C@H]1Br.O	42 ± 3	211 ± 3
C/N=C1/O[C@@H](C)C[C@H]1Br.O	53 ± 3	233 ± 3
C/N=C(/O)[C@H](Br)C[C@H](C)O	24 ± 3	253 ± 3
CNC(=O)OC(C)CCBr	-68 ± 3	274 ± 3